Computed reactions, easiest found (gas phase, electronic energies; reactants and products apart; closed-shell steps only; machine-learned potential)

BrCN1CCN2CB12
* C=NC1BN(CBr)C1, barrier 48.0 ± 0.6 kcal/mol   ΔE = -1.4 ± 0.6 kcal/mol
* Br/C=N/CCN1BC1, barrier 54.0 ± 0.6 kcal/mol   ΔE = 18.7 ± 0.6 kcal/mol
* BrCN1BC=NCC1, barrier 61.7 ± 0.6 kcal/mol   ΔE = -26.9 ± 0.6 kcal/mol
* C=NB1CN1CCBr, barrier 69.4 ± 0.6 kcal/mol   ΔE = -2.5 ± 0.6 kcal/mol
FC1C=N1.N#C/N=C/CN
* NC[C@@H]1N=C=N[C@H]2[C@H](F)N12, barrier 18.2 ± 0.7 kcal/mol   ΔE = -2.8 ± 0.7 kcal/mol
* NC[C@@H]1N=C=N[C@@H]2[C@H](F)N12, barrier 20.8 ± 0.7 kcal/mol   ΔE = -0.7 ± 0.7 kcal/mol
* NC/C=N/C=N/C1N=C1F, barrier 44.9 ± 0.8 kcal/mol   ΔE = -7.4 ± 0.7 kcal/mol
* N=C(/N=C/CN)N1C=C1F, barrier 52.9 ± 0.8 kcal/mol   ΔE = 27.2 ± 0.7 kcal/mol
* NC[C@@H]1C=N[C@H](F)N=C=N1, barrier 58.2 ± 0.7 kcal/mol   ΔE = -27.5 ± 0.7 kcal/mol
BC1=CCC1(O)ON
* B/C(C=C)=C(\O)ON, barrier 27.6 ± 0.6 kcal/mol   ΔE = -14.8 ± 0.6 kcal/mol
* B/C(C=C)=C(/O)ON, barrier 33.3 ± 0.6 kcal/mol   ΔE = -11.9 ± 0.6 kcal/mol
* BC1=C(O)CC1.N=O, barrier 49.1 ± 0.6 kcal/mol   ΔE = 25.6 ± 0.6 kcal/mol
* B/C=C/CC(=O)ON, barrier 73.4 ± 0.6 kcal/mol   ΔE = -29.3 ± 0.6 kcal/mol
C#CC(N)=C=S
* C#CC1=C(N)S1, barrier 47.5 ± 2.0 kcal/mol   ΔE = 16.5 ± 0.4 kcal/mol
* C#CC(=N)C=S, barrier 54.7 ± 2.0 kcal/mol   ΔE = -8.5 ± 0.4 kcal/mol
* C=C1C(=N)C1=S, barrier 73.9 ± 2.0 kcal/mol   ΔE = 10.5 ± 0.4 kcal/mol
* C#CC1=C(S)N1, barrier 77.7 ± 0.4 kcal/mol   ΔE = 43.0 ± 0.4 kcal/mol
* N=C1C=CC1=S, barrier 85.0 ± 2.1 kcal/mol   ΔE = -23.2 ± 0.4 kcal/mol
C#C[C@@]1(C)N[C@](C)(CC)[C@H]1C
* C=C=C(C)NC(C)(C=C)CC, barrier 47.7 ± 0.8 kcal/mol   ΔE = 1.9 ± 0.8 kcal/mol
* C#C.CC[C@@]1(C)N=C(C)[C@@H]1C, barrier 67.8 ± 0.8 kcal/mol   ΔE = 19.8 ± 0.8 kcal/mol
* C#C[C@@](C)(N)[C@H](C)C(=C)CC, barrier 71.2 ± 0.8 kcal/mol   ΔE = -0.9 ± 0.8 kcal/mol
* C#C[C@@]1(C)[NH2+][C@](C)(CC)[C-]1C, barrier 84.0 ± 0.8 kcal/mol   ΔE = 67.5 ± 0.8 kcal/mol
* C#C[C@@]1(C)N=C(C)[C@H]1C.CC, barrier 103.5 ± 0.8 kcal/mol   ΔE = 17.1 ± 0.8 kcal/mol
C/N=C1\SCOC1SC
* CSC1OCN(C)C1=S, barrier 66.8 ± 0.7 kcal/mol   ΔE = -7.8 ± 0.6 kcal/mol
* C/N=C/C(OC=S)SC, barrier 77.4 ± 0.6 kcal/mol   ΔE = 13.2 ± 0.6 kcal/mol
CSC1CNO1.OCOCNO
* CSC(C[NH+]([O-])COCO)ON, barrier 58.0 ± 0.8 kcal/mol   ΔE = -14.6 ± 0.8 kcal/mol
O=CCc1cc[nH]c1
* O=CCC1=CCN=C1, barrier 49.3 ± 0.6 kcal/mol   ΔE = 15.1 ± 0.6 kcal/mol
* O=CCC1=CC=NC1, barrier 49.8 ± 0.6 kcal/mol   ΔE = 14.6 ± 0.6 kcal/mol
* O/C=C/c1cc[nH]c1, barrier 67.0 ± 0.6 kcal/mol   ΔE = 6.1 ± 0.6 kcal/mol
* O[C@@H]1C[C@@]12C=CN=C2, barrier 72.1 ± 0.6 kcal/mol   ΔE = 32.7 ± 0.6 kcal/mol
C/C(=C/SF)C(N)=O
* CC1=C(N)OSC1F, barrier 48.5 ± 0.6 kcal/mol   ΔE = 19.2 ± 0.6 kcal/mol
* C/C(=C/SF)C(=N)O, barrier 56.5 ± 0.6 kcal/mol   ΔE = 22.2 ± 0.6 kcal/mol
C#CC(C)CSC=C=CO
* C#CC(=C)C.O/C=C\C=S, barrier 39.4 ± 0.7 kcal/mol   ΔE = -6.4 ± 0.7 kcal/mol
* C#CC(C)CS/C=C\C=O, barrier 47.9 ± 0.7 kcal/mol   ΔE = -22.3 ± 0.7 kcal/mol
* C#CC(C)CS.C#CC=O, barrier 48.0 ± 0.7 kcal/mol   ΔE = 20.3 ± 0.7 kcal/mol
N=C1NCC(=C=C=O)O1
* N=C=NCC(O)=C=C=O, barrier 54.5 ± 0.6 kcal/mol   ΔE = 12.2 ± 0.6 kcal/mol
* NC1=NCC(=C=C=O)O1, barrier 54.8 ± 0.6 kcal/mol   ΔE = -4.5 ± 0.6 kcal/mol
* N=C=NCC(=O)C=C=O, barrier 55.3 ± 0.6 kcal/mol   ΔE = -6.3 ± 0.6 kcal/mol
* N#CNCC(O)=C=C=O, barrier 56.6 ± 0.7 kcal/mol   ΔE = 11.0 ± 0.6 kcal/mol
* O=C1C#CCNC(=O)N1, barrier 63.8 ± 0.7 kcal/mol   ΔE = 4.1 ± 0.6 kcal/mol
* N=C(O)NC=C=C=C=O, barrier 70.9 ± 0.6 kcal/mol   ΔE = 22.0 ± 0.6 kcal/mol
C=CCSP.CP1=NC=1F
* CP1NC1(F)C/C=C\SP, barrier 22.7 ± 0.7 kcal/mol   ΔE = -31.4 ± 0.7 kcal/mol
* CP1C(F)N1C/C=C/SP, barrier 35.9 ± 0.7 kcal/mol   ΔE = -21.5 ± 0.8 kcal/mol
* CP1=NC=1CC(F)CSP, barrier 43.6 ± 0.8 kcal/mol   ΔE = -30.9 ± 0.7 kcal/mol